Calculated reactions, lowest barriers found (gas phase, no zero-point energy; relative to separate molecules; from a machine-learned potential, ±0.9 kcal/mol)

reaction, reaction energy, barrier (kcal/mol)
C=CC#CN=N.CC(O)NCP>>C=CC([C]N=N)=[PH2]CNC(C)O,-5.2,18.9